Easiest reactions found, calculated (gas phase, electronic energies; reactants and products apart; closed-shell steps only; from a machine-learned potential)

CC1=CNC1=S.CCB(N)CO

| product | reaction energy (kcal/mol) | barrier (kcal/mol) |
|---|---|---|
| CC1=C(S)NC1CCB(N)CO | -18.6 ± 0.8 | 74.6 ± 0.8 |

* * *

CC1=C(N)[C@H](F)CC[C@@H]1O

| product | reaction energy (kcal/mol) | barrier (kcal/mol) |
|---|---|---|
| CC1=C(N)C=CCC1O.F | 11.8 ± 0.7 | 56.9 ± 0.7 |
| C/C=C(/N)C(F)CCC=O | 13.0 ± 0.7 | 64.6 ± 0.7 |
| C[C@@H]1[C@@]2(N)[C@H](F)CC[C@@]12O | 12.9 ± 0.7 | 80.6 ± 2.1 |
| CC1=C([NH3+])[C-](F)CCC1O | 69.9 ± 0.7 | 80.7 ± 0.7 |
| CCC(F)/C(N)=C(/C)C=O | 4.2 ± 0.7 | 93.0 ± 0.7 |

* * *

CCC(N)N(C)N

| product | reaction energy (kcal/mol) | barrier (kcal/mol) |
|---|---|---|
| CCC=N.CNN | 19.0 ± 0.5 | 55.2 ± 0.5 |
| C/C=C/N(C)N.N | 14.6 ± 0.5 | 67.6 ± 0.5 |
| C=NC(N)CC.N | -7.5 ± 0.5 | 69.9 ± 0.5 |
| CC.CN(N)C=N | 11.9 ± 0.5 | 95.5 ± 0.5 |

* * *

C=CC(N)(O)F

| product | reaction energy (kcal/mol) | barrier (kcal/mol) |
|---|---|---|
| C=CC(N)=O.F | -3.7 ± 0.4 | 24.1 ± 0.4 |
| C=CC(=O)F.N | 2.6 ± 0.4 | 38.6 ± 0.4 |
| C=CC(=N)O.F | 6.8 ± 0.4 | 43.9 ± 0.4 |
| C=CC(=N)F.O | 11.8 ± 0.4 | 60.0 ± 0.4 |
| N[C@]1(O)C[C@H]1F | 21.9 ± 0.4 | 60.2 ± 0.4 |
| C[C@H]1O[C@@]1(N)F | 13.2 ± 0.4 | 68.0 ± 0.4 |